Computed reactant, transition state and product (gas phase, no zero-point energy; ±3 kJ/mol)

CP(C)c1ccc(CN)o1 → CP(C)C(=O)/C=C\C=C\N

22
reactant, positions in Å
C -0.28 0.44 -2.34
C -0.08 1.58 -1.51
C -0.00 1.13 -0.23
O -0.15 -0.23 -0.22
C -0.31 -0.64 -1.51
P 0.25 2.04 1.31
C -1.22 1.45 2.26
C 1.53 0.97 2.09
C -0.46 -2.10 -1.72
N 0.77 -2.80 -1.37
H -0.38 0.40 -3.41
H 0.00 2.61 -1.81
H -1.30 0.37 2.25
H -2.12 1.89 1.83
H -1.13 1.80 3.29
H 2.47 1.08 1.55
H 1.23 -0.07 2.10
H 1.68 1.31 3.12
H -1.34 -2.45 -1.15
H -0.67 -2.26 -2.78
H 0.64 -3.79 -1.43
H 1.01 -2.59 -0.40

22
transition state, 338 kJ/mol above the reactant
C 0.25 0.51 -2.25
C 0.01 1.41 -1.22
C 0.01 0.88 0.08
O 0.12 -0.36 0.26
C 0.54 -0.81 -2.11
P -0.06 2.05 1.54
C -1.65 1.42 2.22
C 1.09 1.15 2.64
C -0.04 -2.07 -2.25
N 0.76 -3.24 -2.35
H 0.36 0.86 -3.27
H -0.07 2.47 -1.41
H -1.64 0.33 2.29
H -2.48 1.74 1.59
H -1.80 1.84 3.22
H 2.12 1.32 2.32
H 0.88 0.08 2.62
H 0.98 1.53 3.66
H -0.22 -1.66 -1.14
H -1.03 -2.17 -2.68
H 0.32 -4.04 -1.92
H 1.67 -3.10 -1.94

22
product, 34 kJ/mol relative to the reactant
C -0.31 -0.07 -1.78
C -0.26 0.87 -0.80
C 0.50 0.74 0.45
O 1.26 -0.18 0.71
C 0.34 -1.34 -1.82
P 0.29 2.16 1.65
C -1.52 1.99 1.98
C 0.97 1.35 3.14
C 0.15 -2.17 -2.87
N 0.76 -3.38 -3.05
H -0.93 0.17 -2.64
H -0.83 1.78 -0.93
H -1.80 0.98 2.25
H -2.09 2.29 1.10
H -1.78 2.67 2.79
H 2.05 1.27 3.03
H 0.56 0.35 3.28
H 0.75 1.97 4.01
H 0.99 -1.62 -1.00
H -0.50 -1.87 -3.68
H 0.32 -4.04 -3.66
H 1.21 -3.78 -2.25

Bond lengths, start to saddle to product (Å; atoms in order): O4-C5 1.36, 2.45, 2.93; C9-H19 1.10, 1.20, 2.12; C5-H19 2.11, 1.50, 1.08